Computed reactions, easiest found (gas phase, electronic energies; reactants and products apart; closed-shell steps only)

Start: CCN1[C@H]2C[C@H](C)[C@@H]1S2
* CC[N+]1=CC[C@H](C)[C@@H]1[S-], barrier 68 ± 3 kJ/mol, reaction energy -7 ± 3 kJ/mol  (ring opening)

---

Start: Clc1ncno1.NN1CC1=S
* Cl.S=C1CN1Nc1ncno1, barrier 112 ± 3 kJ/mol, reaction energy -38 ± 3 kJ/mol
* S=C1CN1NC1(Cl)N=CNO1, barrier 198 ± 3 kJ/mol, reaction energy +17 ± 3 kJ/mol  (addition)

---

Start: CN(C1=NC1)[SiH](C)Br
* CN=C=NC[SiH](C)Br, barrier 200 ± 2 kJ/mol, reaction energy -11 ± 2 kJ/mol
* CN(C#N)[Si](C)(C)Br, barrier 220 ± 3 kJ/mol, reaction energy -179 ± 2 kJ/mol
* C=C([NH-])[N+](=C)[SiH](C)Br, barrier 242 ± 9 kJ/mol, reaction energy +136 ± 9 kJ/mol
* CN(C1=CN1)[SiH](C)Br, barrier 247 ± 2 kJ/mol, reaction energy +157 ± 2 kJ/mol  ([1,3] hydrogen shift)
* C[N+]#CN(C)[Si-](C)Br, barrier 280 ± 2 kJ/mol, reaction energy +91 ± 2 kJ/mol
* C=N/C(C)=N/[SiH](C)Br, barrier 350 ± 9 kJ/mol, reaction energy -89 ± 2 kJ/mol
* C/N=C1C=N/1.C[SiH2]Br, barrier 350 ± 2 kJ/mol, reaction energy +245 ± 2 kJ/mol
* CN1C/C1=N\[SiH](C)Br, barrier 354 ± 9 kJ/mol, reaction energy +10 ± 2 kJ/mol  ([1,3] shift of a group)

---

Start: N=C1CCC=C1CO
* NC1=CCC=C1CO, barrier 330 ± 2 kJ/mol, reaction energy +18 ± 2 kJ/mol  ([1,3] hydrogen shift)
* N=C1CCCC12CO2, barrier 332 ± 2 kJ/mol, reaction energy +74 ± 2 kJ/mol
* C=C1C=CCC1=N.O, barrier 368 ± 2 kJ/mol, reaction energy +58 ± 2 kJ/mol  (loss of water)
* NC1=C(CO)C=CC1, barrier 378 ± 2 kJ/mol, reaction energy +25 ± 2 kJ/mol  ([1,5] hydrogen shift)
* C=O.N=C1C=CCC1, barrier 406 ± 2 kJ/mol, reaction energy +100 ± 2 kJ/mol  (loss of formaldehyde)
* CC/C=C(\C#N)CO, barrier 417 ± 2 kJ/mol, reaction energy +24 ± 2 kJ/mol
* N#CCC/C=C/CO, barrier 438 ± 2 kJ/mol, reaction energy +34 ± 2 kJ/mol

---

Start: CN1CC=CC(C)(C)C1
* C.CC1=CC=CN(C)C1, barrier 349 ± 3 kJ/mol, reaction energy +52 ± 3 kJ/mol  (loss of methane)

---

Start: CC(=C=O)C(C)(O)CN
* C[C@]1(O)[C@@H](N)[C@]1(C)C=O, barrier 191 ± 3 kJ/mol, reaction energy +21 ± 3 kJ/mol
* C/C(O)=C(\C)C=O.C=N, barrier 258 ± 3 kJ/mol, reaction energy +43 ± 3 kJ/mol
* CC(=O)CN.CC=C=O, barrier 260 ± 3 kJ/mol, reaction energy +57 ± 3 kJ/mol
* C.CC(=C=O)C(=O)CN, barrier 359 ± 3 kJ/mol, reaction energy +16 ± 3 kJ/mol  (loss of methane)
* CC(=O)C(C)=C=O.CN, barrier 366 ± 3 kJ/mol, reaction energy +33 ± 3 kJ/mol  (loss of methylamine)

---

Start: CCO[SiH](F)C(C)=S
* C=C(S)[SiH](F)OCC, barrier 250 ± 2 kJ/mol, reaction energy 0 ± 2 kJ/mol  ([1,3] hydrogen shift)
* C[C@]1(S)CCO[Si@@H]1F, barrier 259 ± 3 kJ/mol, reaction energy -54 ± 2 kJ/mol
* C=C.CC(=S)[SiH](O)F, barrier 275 ± 2 kJ/mol, reaction energy +60 ± 2 kJ/mol  (loss of ethylene)
* C[C@]1(S)CCO[Si@H]1F, barrier 276 ± 3 kJ/mol, reaction energy -46 ± 2 kJ/mol
* CC.CC(=S)[Si](=O)F, barrier 347 ± 2 kJ/mol, reaction energy +113 ± 2 kJ/mol  (loss of ethane)

---

Start: CNSC(=S)C#N
* C=N.N#CC(=S)S, barrier 157 ± 2 kJ/mol, reaction energy +72 ± 2 kJ/mol
* N=C1CNSC1=S, barrier 298 ± 9 kJ/mol, reaction energy -15 ± 2 kJ/mol
* CN1SC(=S)C1=N, barrier 323 ± 2 kJ/mol, reaction energy +47 ± 2 kJ/mol

---

Start: CC(C)N1CC1=O
* C=NC(C)C.[C-]#[O+], barrier 151 ± 2 kJ/mol, reaction energy -52 ± 2 kJ/mol  (retro-[2+1] cycloaddition)
* C=CC.OC1=NC1, barrier 245 ± 2 kJ/mol, reaction energy +137 ± 2 kJ/mol  (loss of propene)
* C=NC(=O)C(C)C, barrier 246 ± 9 kJ/mol, reaction energy -95 ± 2 kJ/mol
* CC(C)/N=C/C=O, barrier 270 ± 2 kJ/mol, reaction energy -67 ± 2 kJ/mol

---

Start: C/N=C/C(=O)Br.CC(Br)SC=N
* C=N[C@H](C(=O)Br)[C@H](N)S[C@H](C)Br, barrier 136 ± 4 kJ/mol, reaction energy -59 ± 4 kJ/mol  (addition)

---

Start: O=C1CCCNO1
* N=CCCC(=O)O, barrier 235 ± 2 kJ/mol, reaction energy -149 ± 2 kJ/mol
* OC12CCCN1O2, barrier 275 ± 2 kJ/mol, reaction energy +54 ± 2 kJ/mol
* NC1CCC(=O)O1, barrier 286 ± 2 kJ/mol, reaction energy -182 ± 2 kJ/mol
* O=C=CCCNO, barrier 315 ± 2 kJ/mol, reaction energy +124 ± 2 kJ/mol
* C=NOC(=O)CC, barrier 459 ± 2 kJ/mol, reaction energy +27 ± 2 kJ/mol

---

Start: CCN/C=C(\Cl)CN
* C=C.N=CC(Cl)CN, barrier 252 ± 2 kJ/mol, reaction energy +94 ± 2 kJ/mol  (loss of ethylene)